Retro-[2+1] cycloaddition, calculated (gas phase, no zero-point energy; products apart; machine-learned potential, ±0.6 kcal/mol)

barrier, reaction energy in kcal/mol
C=C(O)OC1=NC1=O | C=C(O)OC#N.[C-]#[O+] | 13.4 | -19.9
C/C=C(\C)O[C@H]1C(=N)[C@H]1C | C/C=C\O/C(C)=C/C.[C-]#[NH+] | 42.1 | 2.7
CCC1(CN=O)NC1=O | CCC(=N)CN=O.[C-]#[O+] | 31.0 | -14.9
C[C@H]1C(=N)[C@@H]1C#N | C/C=C/C#N.[C-]#[NH+] | 45.5 | 3.8